Reactions found by calculation (electronic energies, gas phase; reactants and products apart; closed-shell steps only; machine-learned potential, ±3 kJ/mol)

C1C[P:3]([CH:2]=[CH2:1])C(=[S:5])[CH2:4]C1 → C1C[P:3]23=C([CH-:4]C1)[S+:5]2[CH:2]3[CH3:1] (rearrangement): broken C4–H6; formed C1–H6, C2–S5, P3–S5; barrier 240 kJ/mol, reaction energy -5 kJ/mol

C=C[P:1]1C(=[S:4])CC[CH2:3][CH2:2]1 → C=C/[P:1]=C(\CC[CH:3]=[CH2:2])[SH:4] (rearrangement): broken P1–C2, C3–H5; formed S4–H5; barrier 243 kJ/mol, reaction energy 111 kJ/mol

S=C1CC[CH2:4][CH2:3][P:2]1C=[CH2:1] → S=C(CC[CH:4]=[CH2:3])/[P:2]=C\[CH3:1] (rearrangement): broken P2–C3, C4–H5; formed C1–H5; barrier 248 kJ/mol, reaction energy 108 kJ/mol

S=C1CC[CH2:4][CH2:3][P:2]1C=[CH2:1] → S=C(CC[CH:4]=[CH2:3])/[P:2]=C/[CH3:1] (rearrangement): broken P2–C3, C4–H5; formed C1–H5; barrier 257 kJ/mol, reaction energy 103 kJ/mol

C1CP([CH:2]=[CH2:1])C(=[S:4])[CH2:3]C1 → C1CP2C(=[CH:3]C1)[S:4][CH2:1][CH2:2]2 (rearrangement): broken C3–H5; formed C1–S4, C2–H5; barrier 260 kJ/mol, reaction energy -65 kJ/mol

C(=[O+]/[CH3:1])/c1ccnc[cH:2]1 → C1=C/C(=C/[O+]=[CH2:1])[CH2:2]C=N1 ([1,5] hydrogen shift): broken C1–H3; formed C2–H3; barrier 217 kJ/mol, reaction energy 151 kJ/mol

CC(O)=[C:4]=C=[CH:3][S:2][CH3:1] → C/C(O)=[CH:4]\C#[CH:3].[CH2:1]=[S:2] (fragmentation): broken C1–H5, S2–C3; formed C4–H5; barrier 176 kJ/mol, reaction energy 80 kJ/mol

CS[CH:1]=C=C=C(C)[OH:2] → CS[CH2:1]C#CC(C)=[O:2] ([1,5] hydrogen shift): broken O2–H3; formed C1–H3; barrier 197 kJ/mol, reaction energy -52 kJ/mol

C1N[CH:3]=NN=[CH:2]1.CO[BH:1]C(C)C → CO[B:1](C(C)C)[CH:2]1CN[CH2:3]N=N1 (addition): broken B1–H4; formed B1–C2, H4–C3; barrier 125 kJ/mol, reaction energy -57 kJ/mol

C=C(C)C(/N=C\[NH2:2])=[NH:1] → C=C(C)/C(=N/C=[NH:2])[NH2:1] ([1,5] hydrogen shift): broken N2–H3; formed N1–H3; barrier 35 kJ/mol, reaction energy 0 kJ/mol

C[C:2](C(=N)/[N:3]=C\[NH2:4])=[CH2:1] → C[C:2]1([CH3:1])C(=N)[N:3]1C=[NH:4] (rearrangement): broken N4–H5; formed C1–H5, C2–N3; barrier 239 kJ/mol, reaction energy 131 kJ/mol

C1CO[C:2](=[O:1])C1.Cc1cc([NH2:3])no1 → Cc1cc([NH:3][C:2]2([OH:1])CCCO2)no1 (addition): broken N3–H4; formed O1–H4, C2–N3; barrier 178 kJ/mol, reaction energy -3 kJ/mol

C1CO[C:2](=[O:1])C1.Nc1noc([CH3:3])[cH:4]1 → NC1=NOC(=[CH2:3])[C@@H:4]1[C@:2]1([OH:1])CCCO1 (addition): broken C3–H5; formed O1–H5, C2–C4; barrier 202 kJ/mol, reaction energy 67 kJ/mol

C1CO[C:2](=[O:1])C1.Nc1noc([CH3:3])[cH:4]1 → NC1=NOC(=[CH2:3])[C@@H:4]1[O:1][C@@H:2]1CCCO1 (addition): broken C3–H5; formed O1–C4, C2–H5; barrier 299 kJ/mol, reaction energy 124 kJ/mol

C[c:2]1cc(N)[n:3]o1.O=C1C[CH2:1]CO1 → C[C@@:2]1([C@@H:1]2COC(=O)C2)C=C(N)[NH:3]O1 (addition): broken C1–H4; formed C1–C2, H4–N3; barrier 304 kJ/mol, reaction energy 45 kJ/mol